Isomers by computed energy, kcal/mol (gas phase, electronic energies; best shapes found; from a machine-learned potential, ±0.6 kcal/mol)

isomer,energy
C/C=N/NC(=O)C(=O)[SiH3],0
C/C=N/N=C(\O)C(=O)[SiH3],5
C/C=N/N=C1\OC1(O)[SiH3],39

---

isomer,energy
CC1=CCCC1N,0
C[C@]12CCC[C@H]1N2,9
CC/C=C(/C)C=N,10
C/C=C/CCC=N,14
C[C@H]1[C@@H]2CC[C@]12N,30

---

isomer,energy
C=CC#CC(C)CC(=N)OC,0
C=CC#CC(C)CC(=N)CO,2
C=CC#C[C@H](C)C[C@@]1(N)CO1,15
CC=C=C1[C@H](C)[C@H]1[C@@]1(N)CO1,32

---

isomer,energy
NC1CC=C(F)O[SiH2]1,0
N[C@H]1C[C@H](C(=O)F)[SiH2]1,18
NC([SiH3])/C=C/C(=O)F,24
N[C@H]1[SiH2][C@H]1CC(=O)F,33
N[C@H]([SiH3])[C@@H](F)C=C=O,42
[NH2+]=CC([SiH3])/C=C(\[O-])F,51
NC([SiH3])C=C=C(O)F,66